Easiest reactions found, calculated (gas phase, no zero-point energy; reactants and products apart; closed-shell steps only)

reaction, reaction energy, barrier (kcal/mol)
CS(=O)(=O)CN.O>>CS(=O)(O)(O)CN,37 ± 1,52 ± 1
CS(=O)(=O)CN.O>>C.NCS(=O)(=O)O,-4 ± 1,88 ± 1
NCCN.O=CO>>NCCNC=O.O,-8 ± 1,36 ± 1
NCCN.O=CO>>NCCN.O.[C-]#[O+],9 ± 1,37 ± 1
NCCN.O=CO>>NCC(N)C=O.O,6 ± 1,80 ± 1
CNOC1=CCCONC1C>>C=N.CC1NOCCCC1=O,-32 ± 1,28 ± 1
CNOC1=CCCONC1C>>CNOC1=CCC[NH+]([O-])C1C,8 ± 1,66 ± 2
CNOC1=CCCONC1C>>CNO/C(=C/CCO)C(C)=N,-32 ± 1,67 ± 1
NCC(F)(F)F.NN>>F.NCC(F)(F)NN,-7 ± 1,65 ± 1
NCC(F)(F)F.NN>>N.NNCC(F)(F)F,-4 ± 1,89 ± 2
NC1=CCC1N=O>>C=C/C(N)=C\N=O,-16 ± 1,27 ± 1
NC1=CCC1N=O>>N=C=CC/C=N/O,-14 ± 1,35 ± 1
NC1=CCC1N=O>>N[C@@]12C=C[C@@H]1NO2,8 ± 1,49 ± 1
COO.NC(=O)/C=C\C=O>>COOC(/C=C\O)C(N)=O,-12 ± 1,22 ± 1